Lowest calculated barriers found (gas phase, no zero-point energy; products apart; closed-shell steps only; machine-learned potential)

**C=C=C(C)CC(C)=N**
  C=CC(=C)C.CC#N   barrier 40 ± 1 kcal/mol, ΔE = -8 ± 1 kcal/mol
  C=CC1(C)CC(C)=N1   barrier 92 ± 1 kcal/mol, ΔE = -5 ± 1 kcal/mol
**C=C=NC(C)C**
  C=CC.CC#N   barrier 39 ± 1 kcal/mol, ΔE = -5 ± 1 kcal/mol
  C=CN=C(C)C   barrier 74 ± 1 kcal/mol, ΔE = -8 ± 1 kcal/mol
  C#CNC(C)C   barrier 89 ± 1 kcal/mol, ΔE = +16 ± 1 kcal/mol
  C=C(C)/N=C/C   barrier 90 ± 1 kcal/mol, ΔE = -9 ± 1 kcal/mol
**CNO[C@@H]1C[C@@H]1C**
  CNCC(C)C=O   barrier 43 ± 2 kcal/mol, ΔE = -52 ± 1 kcal/mol
  CC1CC1[NH+](C)[O-]   barrier 66 ± 2 kcal/mol, ΔE = +12 ± 1 kcal/mol
  C=CC(C)[NH+](C)[O-]   barrier 69 ± 2 kcal/mol, ΔE = +3 ± 1 kcal/mol
  C=N.C[C@H]1C[C@H]1O   barrier 73 ± 1 kcal/mol, ΔE = -18 ± 1 kcal/mol
**C=CC(O)(C/C(N)=C/O)ON**
  C=C(N)C(O)C/C=C(/O)ON   barrier 45 ± 1 kcal/mol, ΔE = +3 ± 1 kcal/mol
  N=C1C[C@@](O)(ON)CC[C@@H]1O   barrier 47 ± 1 kcal/mol, ΔE = -28 ± 1 kcal/mol
  C[C@@H]1N/C(=C\O)C[C@]1(O)ON   barrier 64 ± 1 kcal/mol, ΔE = -12 ± 1 kcal/mol
**C=C(/C(C)=C(\C)N)C(C)O**
  C=C(N)[C@@]1(C)C[C@@H]1[C@@H](C)O   barrier 70 ± 2 kcal/mol, ΔE = +5 ± 1 kcal/mol
  CC1=C(C(C)O)CCC1=N.[H][H]   barrier 89 ± 1 kcal/mol, ΔE = +8 ± 1 kcal/mol
**CO[C@@H]1CC[C@@](C)(N)CC1=S**
  CO[C@@H]1CC[C@@](C)(N)C=C1S   barrier 64 ± 1 kcal/mol, ΔE = +4 ± 1 kcal/mol
  COC1CC=C(C)CC1=S.N   barrier 80 ± 1 kcal/mol, ΔE = +16 ± 1 kcal/mol
  C.COC1CCC(=N)CC1=S   barrier 89 ± 2 kcal/mol, ΔE = +16 ± 1 kcal/mol
  C=CC(C)(N)C/C([S-])=C\[OH+]C   barrier 93 ± 1 kcal/mol, ΔE = +77 ± 1 kcal/mol